Isomers, calculated energies in kcal/mol (gas phase, electronic energies; best shapes found; machine-learned potential, ±0.4 kcal/mol)

C=COC(=O)CC(=O)OC < COCC1OC(=O)CC1=O < C=CO/C(O)=C/C(=O)OC < COC1=CC(=O)OCCO1 < C=COC(=O)/C=C(/O)OC
0.0, 2.1, 8.1, 15.7, 22.5

---

OC/C=C1/NCS1 < C=[NH+]/C([S-])=C/CO < C1C[C-]2NC[S+]2O1
0.0, 9.8, 27.7

---

CC/C=N\N < CC/C=[NH+]\[NH-] < CC[C]NN
0.0, 20.0, 40.8

---

C=COc1ccc(C)o1 < C=COC(=O)CC#CC < C=CO/C(O)=C\C#CC < C=COC1C=C=C(C)O1
0.0, 11.6, 33.7, 66.0